Calculated relative energies of isomers, kcal/mol (electronic energies, gas phase; best shapes found; from a machine-learned potential)

| isomer | energy |
|---|---|
| OC(O)C1=NOCC1 | 0.0 |
| OC(O)=C1CCON1 | 12.4 ± 0.6 |
| C/C=C(\N=O)C(O)O | 23.7 ± 0.6 |
| C=CC(N=O)C(O)O | 29.1 ± 0.6 |
| OC(O)[C@@]12C[C@@H]1ON2 | 47.7 ± 0.6 |
| OC(O)C1=CC[OH+][N-]1 | 60.1 ± 0.6 |

---

| isomer | energy |
|---|---|
| C=C1C[C@@H](O)[C@](O)(NN)C1=O | 0.0 |
| C=C(C)C(=O)C(O)(C=O)NN | 9.2 ± 0.8 |
| C=C1C[C@@]1(O)[C@](O)(C=O)NN | 39.9 ± 0.8 |

---

| isomer | energy |
|---|---|
| CC1=NC(=O)CC1 | 0.0 |
| C=C(C)/N=C/C=O | 33.4 ± 0.5 |
| CC(C)=NC=C=O | 34.1 ± 0.5 |
| C=C(C)N1CC1=O | 49.0 ± 0.5 |

---

| isomer | energy |
|---|---|
| N#CC1(CN)SC1=O | 0.0 |
| N#CC(=O)C(=S)CN | 2.8 ± 0.6 |
| N#CC1(CN)OC1=S | 18.7 ± 0.6 |

---

| isomer | energy |
|---|---|
| C=CC(=O)N=C=S | 0.0 |
| O=C=NC1=CCS1 | 8.8 ± 0.5 |
| O=C1N=C2SCC12 | 49.9 ± 0.5 |

---

| isomer | energy |
|---|---|
| C=C(C)/C(N)=C(\S)Cl | 0.0 |
| C=C(C)/C(N)=C(/S)Cl | 1.2 ± 0.6 |
| CC1=C(N)C(S)(Cl)C1 | 3.3 ± 0.6 |
| C[C@@H]1C[C@@]2(Cl)S[C@@]12N | 5.4 ± 0.6 |
| CC(=C=N)CC(S)Cl | 9.0 ± 0.6 |

---

| isomer | energy |
|---|---|
| N=C(N=C=O)C1=CNCO1 | 0.0 |
| O=C=NC1=C2OCNC2N1 | 39.7 ± 0.7 |
| O=C/N=C1\N2[C@@H]3NCO[C@@]132 | 58.4 ± 0.7 |

---

| isomer | energy |
|---|---|
| NCC(=O)CCCl | 0.0 |
| CC(Cl)C(=O)CN | 0.3 ± 0.5 |
| C/C(Cl)=C(\O)CN | 6.9 ± 0.5 |
| C[C@@H](Cl)[C@@]1(O)CN1 | 19.0 ± 0.5 |
| C[C@@H](Cl)[C@@H]1O[C@@H]1N | 19.3 ± 0.5 |

---

| isomer | energy |
|---|---|
| CSC1([N+](=O)[O-])C=C([O-])NC1=O | 0.0 |
| CSC1=CC(=O)NC(=O)ON1[O-] | 10.7 ± 0.8 |
| CSC1([O-])NC(=O)C=C1[N+](=O)[O-] | 15.1 ± 0.8 |

---

| isomer | energy |
|---|---|
| C=CCC(=C)C(C)=O | 0.0 |
| C=C=C(C)OCC=C | 36.7 ± 0.3 |
| C=C=C(C)[OH+]/C=C\[CH2-] | 113.9 ± 0.3 |